Calculated relative energies of isomers, kJ/mol (electronic energies, gas phase; best shapes found; from a machine-learned potential, ±3 kJ/mol)

CC(C)(C)CSC(=O)CCCl < CCC(C)(C)SC(=O)CCCl < CC(C)(CS)CC(=O)CCCl
0, 12, 34

CCC(CC)C(=O)C(=O)S < CCC(CC)=C(O)C(=O)S < CCC(CC)C1(O)SC1=O < CCC(CC)C1(O)OC1=S
0, 27, 71, 114

COCCOP(=O)(OC)OC < COP1(OC)(OC)OCCO1 < COCCOP1(O)(OC)CO1
0, 66, 210

CCC1=C(F)CNC=N1 < CCC1=NC=NCC1F < CCC1=NCNC=C1F < FC1CNC=NC12CC2 < C=C(F)/C(CC)=N\C=N < C=N/C=N\C(=C\F)CC < CC[C-]1[NH+]=CNC=C1F
0, 5, 28, 32, 73, 121, 157

C#C/C=C(\N)CC < C=C=CC(=N)CC < C=C=C/C(N)=C\C < C#CCC(=N)CC
0, 3, 17, 20

CC#CCC(=O)SCNC(C)=O < CC#C/C=C(/O)SCNC(C)=O < C=C(O)NCSC(=O)CC#CC < CC(=O)NCSC1C=C=C(C)O1
0, 65, 99, 184